Calculated barriers (gas phase, electronic energies; relative to the pair in contact; ±0.5 kcal/mol)

product, barrier (kcal/mol)

OO.[C-]#CCOC(C)=O
CC(=O)OCC#C[O-].O	28.8